[1,3] hydrogen shift: 6 computed examples (gas phase, electronic energies; closed-shell steps only; ±0.6 kcal/mol)

(barrier; kcal/mol)
C/C=C1/CNC(=N)C1F | C/C=C1/CN=C(N)C1F | 51
C=C1CNC(=O)C(=S)C1 | C=C1C=C(S)C(=O)NC1 | 56
C=C(N)N(C)C#COC#N | CC(=N)N(C)C#COC#N | 58
C[C@@H](C=S)[C@@](C)(Br)[SiH2][SiH3] | C/C(=C\S)C(C)(Br)[SiH2][SiH3] | 60
O=CCC(=O)C(O)CF | O=C/C=C(\O)C(O)CF | 62
CC(=N)OCC(C)O | C=C(N)OCC(C)O | 71